Lowest calculated barriers found (electronic energies, gas phase; relative to separate molecules; products apart, ions in contact)

CCC(C)SCP(O)F

| product | barrier (kcal/mol) | reaction energy (kcal/mol) | kind |
|---|---|---|---|
| CCC(C)[S+]1CP1[O-].F | 50 ± 1 | 35 ± 1 | loss of hydrogen fluoride |
| CCC(C)SC.O=PF | 63 ± 1 | 8 ± 1 |  |
| CCC(C)S/C=P/F.O | 65 ± 1 | 38 ± 1 | loss of water |


NC(O)[SiH2]C(=O)Cl

| product | barrier (kcal/mol) | reaction energy (kcal/mol) | kind |
|---|---|---|---|
| NC(O)[SiH2]Cl.[C-]#[O+] | 12 ± 1 | -24 ± 1 | loss of carbon monoxide |


CC(F)SC=O.FN(Br)C1=CC1

| product | barrier (kcal/mol) | reaction energy (kcal/mol) | kind |
|---|---|---|---|
| CC(F)[S+]=C=O.FN=C1CC1.[Br-] | 29 ± 2 | 6 ± 2 | loss of bromide |
| CC(F)SCOC1(N(F)Br)C=C1 | 40 ± 1 | -9 ± 1 | addition |
| C[C@@H](F)SCO[C@@H]1C=C1N(F)Br | 41 ± 1 | -2 ± 1 | addition |


CCC(O)(Cl)CON

| product | barrier (kcal/mol) | reaction energy (kcal/mol) | kind |
|---|---|---|---|
| CCC(=O)CON.Cl | 31 ± 1 | 12 ± 1 | loss of hydrogen chloride |
| CC/C(O)=C\ON.Cl | 43 ± 1 | 22 ± 1 | loss of hydrogen chloride |
| C/C=C(/Cl)CON.O | 80 ± 1 | 20 ± 1 | loss of water |